Computed reactions, easiest found (gas phase, no zero-point energy; reactants and products apart; closed-shell steps only; from a machine-learned potential)

reactant: B/C(O)=C/PC.S=C1SC12CS2
product: BC(=O)[C@H](PC)[C@@]1(S)S[C@@]12CS2
barrier: 0.86 ± 0.04 eV
reaction energy: -0.98 ± 0.04 eV

reactant: CN(O)C(N)SC=O
product: CN(O)C=N.O=CS
barrier: 1.33 ± 0.02 eV
reaction energy: 0.54 ± 0.02 eV

reactant: CN(O)C(N)SC=O
product: CN(O)[C@H]1N[C@H](O)S1
barrier: 2.19 ± 0.03 eV
reaction energy: 0.33 ± 0.02 eV

reactant: CN(O)C(N)SC=O
product: C=NC(N)SC=O.O
barrier: 2.76 ± 0.03 eV
reaction energy: -0.92 ± 0.02 eV

reactant: CN(O)C(N)SC=O
product: C/N=C(\N)SC=O.O
barrier: 2.76 ± 0.02 eV
reaction energy: -1.34 ± 0.02 eV

reactant: CN(O)C(N)SC=O
product: C/N=C(/N)SC=O.O
barrier: 2.80 ± 0.02 eV
reaction energy: -1.33 ± 0.02 eV

reactant: CC#C[C@]1(O)C[C@H]1F
product: CC#CC(=O)C(C)F
barrier: 2.10 ± 0.03 eV
reaction energy: -1.09 ± 0.02 eV

reactant: CC#C[C@]1(O)C[C@H]1F
product: CC1=C=C(O)CC1F
barrier: 2.48 ± 0.09 eV
reaction energy: -0.01 ± 0.02 eV

reactant: CC#C[C@]1(O)C[C@H]1F
product: C=C=C=C(O)C(C)F
barrier: 2.73 ± 0.02 eV
reaction energy: -0.31 ± 0.02 eV

reactant: CC#C[C@]1(O)C[C@H]1F
product: C=C=C=C(O)CCF
barrier: 3.07 ± 0.03 eV
reaction energy: -0.27 ± 0.02 eV

reactant: CC#C[C@]1(O)C[C@H]1F
product: C=C=C=C1CC1F.O
barrier: 3.36 ± 0.02 eV
reaction energy: 1.35 ± 0.02 eV

reactant: CC#C[C@]1(O)C[C@H]1F
product: CC#CC1(O)C=C1.F
barrier: 3.40 ± 0.02 eV
reaction energy: 1.30 ± 0.02 eV

reactant: CC#C[C@]1(O)C[C@H]1F
product: C=C(F)C(O)=C=CC
barrier: 3.53 ± 0.02 eV
reaction energy: -0.61 ± 0.02 eV

reactant: CC(=O)C(C=[N+](C)C)C(C)(C)C
product: C/C(=[O+]\C=C\N(C)C)C(C)(C)C
barrier: 4.93 ± 0.09 eV
reaction energy: 1.19 ± 0.04 eV

reactant: C[C@H]1N[C@H](C[SiH3])N[C@@]1(C)CN
product: C[C@H]1N[C]N[C@@]1(C)CN.C[SiH3]
barrier: 2.92 ± 0.03 eV
reaction energy: 1.24 ± 0.03 eV

reactant: CN(CF)C1CSCO1
product: C[NH+](CF)C1[CH-]SCO1
barrier: 2.85 ± 0.03 eV
reaction energy: 2.38 ± 0.03 eV

reactant: CN(CF)C1CSCO1
product: C=[O+]C(C[S-])N(C)CF
barrier: 3.15 ± 0.09 eV
reaction energy: 2.96 ± 0.09 eV

reactant: CN(CF)C1CSCO1
product: [CH2-][S+]1CC(N(C)CF)O1
barrier: 3.68 ± 0.09 eV
reaction energy: 2.03 ± 0.03 eV

reactant: CN(CF)C1CSCO1
product: COCSC/C=N/CF
barrier: 4.03 ± 0.03 eV
reaction energy: 0.59 ± 0.03 eV